Computed reactions, easiest found (gas phase, electronic energies; relative to separate molecules; products apart, ions in contact; closed-shell steps only; from a machine-learned potential)

Reactions of OCSCN(O)CO
* [O-][NH+](CO)CSCO, ΔE = +37 ± 2 kJ/mol   activation energy 177 ± 2 kJ/mol
* C=O.OCSCNO, ΔE = +89 ± 2 kJ/mol   activation energy 180 ± 2 kJ/mol
* C=O.OCN(O)CS, ΔE = +96 ± 2 kJ/mol   activation energy 242 ± 2 kJ/mol
* OC[N+](O)(CO)C[S-], ΔE = +61 ± 2 kJ/mol   activation energy 260 ± 2 kJ/mol
* O.OC/N=C\SCO, ΔE = -91 ± 2 kJ/mol   activation energy 271 ± 2 kJ/mol
* O.O/C=N/CSCO, ΔE = -133 ± 2 kJ/mol   activation energy 273 ± 2 kJ/mol
* C=[S+]CO.OC[N-]O, ΔE = +296 ± 9 kJ/mol   activation energy 319 ± 9 kJ/mol

Reactions of CC#CC(/C=C(\[O-])OC)CC#N
* CC#C/C(C)=C/C(=O)OC.[C-]#N, ΔE = +31 ± 4 kJ/mol   activation energy 285 ± 4 kJ/mol

Reactions of C=C=NOC(=C=CF)/C=C\C
* C=C=NO/C(C#CF)=C/CC, ΔE = +56 ± 3 kJ/mol   activation energy 213 ± 3 kJ/mol
* C#C/C(=C\C(C)F)ON=C=C, ΔE = -22 ± 3 kJ/mol   activation energy 243 ± 3 kJ/mol

Reactions of CN/C(C)=N/C(C)(O)O
* CC(=O)O.CNC(C)=N, ΔE = -12 ± 3 kJ/mol   activation energy 143 ± 3 kJ/mol
* CN/C(C)=N/C(C)=O.O, ΔE = -1 ± 3 kJ/mol   activation energy 161 ± 3 kJ/mol
* C=C(O)/N=C(\C)NC.O, ΔE = +76 ± 3 kJ/mol   activation energy 290 ± 3 kJ/mol
* C.C=C(N=C(O)O)NC, ΔE = +63 ± 3 kJ/mol   activation energy 314 ± 3 kJ/mol
* C.CN/C(C)=N/C(=O)O, ΔE = -35 ± 3 kJ/mol   activation energy 319 ± 3 kJ/mol
* CC(=N)N(C)C(C)(O)O, ΔE = -2 ± 3 kJ/mol   activation energy 325 ± 3 kJ/mol
* C.CN=C=NC(C)(O)O, ΔE = +93 ± 3 kJ/mol   activation energy 406 ± 3 kJ/mol

Reactions of C=NOC(O)C(=N)CC
* C=[NH+][O-].CCC(=N)C=O, ΔE = +104 ± 3 kJ/mol   activation energy 99 ± 3 kJ/mol
* CC/C(=C\O)NCN=O, ΔE = +102 ± 3 kJ/mol   activation energy 189 ± 3 kJ/mol
* C=NO.CCC(=N)C=O, ΔE = +58 ± 3 kJ/mol   activation energy 212 ± 3 kJ/mol
* CCC(=N)C=O.CN=O, ΔE = +112 ± 3 kJ/mol   activation energy 225 ± 3 kJ/mol

Reactions of C=CC(=O)Cc1ccncc1.[CH2-][S+](C)C
* C=CC(=O)CC1(C[S+](C)C)C=C[N-]C=C1, ΔE = +33 ± 4 kJ/mol   activation energy 103 ± 4 kJ/mol
* C=CC(=O)CC1=CC(C[S+]([CH2-])C)N=CC1, ΔE = +33 ± 4 kJ/mol   activation energy 296 ± 4 kJ/mol